Computed reactions, easiest found (electronic energies, gas phase; reactants and products apart; closed-shell steps only; from a machine-learned potential)

**C=CN[C@@H](Cl)[C@H](C)OC**
- C=C/N=C/C(C)OC.Cl: barrier 29.1 ± 0.6 kcal/mol, ΔE = 17.1 ± 0.6 kcal/mol  (loss of hydrogen chloride)
- C/C=N/[C@@H](Cl)[C@H](C)OC: barrier 68.1 ± 0.6 kcal/mol, ΔE = -2.8 ± 0.6 kcal/mol  ([1,3] hydrogen shift)
- C=CN/C(Cl)=C/C.CO: barrier 74.5 ± 0.6 kcal/mol, ΔE = 20.1 ± 0.6 kcal/mol  (loss of methanol)
- C=CN/C=C(\C)OC.Cl: barrier 83.8 ± 0.6 kcal/mol, ΔE = 21.3 ± 0.6 kcal/mol  (loss of hydrogen chloride)

* * *

**CC1=NC2[BH-]3C1S[S+]32**
- CC1=NC=[B-]2[SH+]SC21: barrier 57.7 ± 0.6 kcal/mol, ΔE = 36.7 ± 0.6 kcal/mol
- C=C1[NH+]=C[BH-]2SSC21: barrier 66.4 ± 0.6 kcal/mol, ΔE = -1.1 ± 0.6 kcal/mol

* * *

**C/C(=C\S)CN.CC#COCC**
- C=C(CN)C(S)/C(=C/C)OCC: barrier 33.9 ± 0.8 kcal/mol, ΔE = -42.0 ± 0.8 kcal/mol  (addition)
- CCO[C]C(C)S/C=C(\C)CN: barrier 34.0 ± 2.2 kcal/mol, ΔE = -2.4 ± 0.8 kcal/mol  (addition)
- C=C(CN)C(S)/C(C)=C/OCC: barrier 38.8 ± 0.8 kcal/mol, ΔE = -41.9 ± 0.8 kcal/mol  (addition)

* * *

**N[C@@H]1CC[C@H]([SiH3])[C@@H]1O**
- NC1C=CCC1.O[SiH3]: barrier 35.3 ± 0.6 kcal/mol, ΔE = -5.9 ± 0.6 kcal/mol
- N.O[C@@H]1C=CC[C@@H]1[SiH3]: barrier 72.8 ± 0.6 kcal/mol, ΔE = 17.6 ± 0.6 kcal/mol  (loss of ammonia)
- NCCCC([SiH3])C=O: barrier 94.6 ± 0.6 kcal/mol, ΔE = 10.6 ± 0.6 kcal/mol
- CC[C@H]([SiH3])[C@H](O)C=N: barrier 95.1 ± 0.6 kcal/mol, ΔE = 13.7 ± 0.6 kcal/mol

* * *

**CCSC(C)OCS**
- C=S.CCSC(C)O: barrier 39.7 ± 0.6 kcal/mol, ΔE = 17.2 ± 0.6 kcal/mol
- C=O.CCSC(C)S: barrier 67.6 ± 0.6 kcal/mol, ΔE = 12.2 ± 0.6 kcal/mol  (loss of formaldehyde)
- CC=S.CCOCS: barrier 77.2 ± 0.6 kcal/mol, ΔE = 22.1 ± 0.6 kcal/mol
- C=C.CC(S)OCS: barrier 80.2 ± 0.6 kcal/mol, ΔE = 24.0 ± 0.6 kcal/mol  (loss of ethylene)
- C[C@@H]1CO[C@@H](C)S1.S: barrier 82.4 ± 0.6 kcal/mol, ΔE = -0.9 ± 0.6 kcal/mol  (loss of hydrogen sulfide)

* * *

**N=CSC(N)C(Br)=C=C=O**
- N=CC(Br)=C=C=O.NC=S: barrier 21.0 ± 0.7 kcal/mol, ΔE = 10.1 ± 0.7 kcal/mol
- N=CS/C(N)=C(/Br)C=C=O: barrier 27.4 ± 0.7 kcal/mol, ΔE = -17.2 ± 0.7 kcal/mol
- N=CSC=N.O=CC#CBr: barrier 65.5 ± 0.7 kcal/mol, ΔE = 34.7 ± 0.7 kcal/mol